Calculated barriers (gas phase, electronic energies; closed-shell steps only; ±0.7 kcal/mol)

reaction, barrier (kcal/mol)
CC(=O)NCC(=O)/C=C/O >> CC1=NCC(=O)CC(O)O1  60.5
CC(=O)NCC(=O)/C=C/O >> CC1=NCC(=O)C(CO)O1  72.6
CC(=O)NCC(=O)/C=C/O >> C.O=C=NCC(=O)/C=C/O  90.2